[R]C1CN1 with methyl vinyl ether (addition): calculated barriers for 6 substituents R (electronic energies, gas phase; relative to separate molecules; closed-shell steps only; lowest routes found; from a machine-learned potential, ±0.6 kcal/mol)

R = methylthio: C=COC.CSC1CN1 → COCCN1CC1SC

| R | barrier (kcal/mol) | reaction energy (kcal/mol) |
|---|---|---|
| silyl | 58.3 | -17.1 |
| H | 58.7 | -16.2 |
| amino | 58.7 | -16.1 |
| mercapto | 61.7 | -16.1 |
| methylthio | 63.0 | -15.3 |
| difluoromethyl | 63.6 | -16.7 |